Calculated reaction energies (gas phase, electronic energies; closed-shell steps only; ±0.02 eV)

reaction, reaction energy (eV)
N#CO/C(Cl)=C1\CN1 >> CN=C=C(Cl)OC#N  -0.25
N#CO/C(Cl)=C1\CN1 >> N#CO[C@]1(Cl)[C@H]2N[C@H]21  +0.53